Loss of methane, calculated (electronic energies, gas phase; products apart, ions in contact; closed-shell steps only)

(barrier, reaction energy; kJ/mol)
C=C(NC)C(=C)N(S)COC → C.C=C(NC)C(=C)N(S)C=O: 371 ± 9, -47 ± 3
COCO/C=C/C=[S+]/C → C.C/[S+]=C/C=C/OC=O: 356 ± 3, -11 ± 3
CC1[OH+][BH-]1C(C)(O)O → C.CC1[OH+][BH-]1C(=O)O: 338 ± 2, -24 ± 2
CC(=O)CC(NC(C)=O)c1ccccc1 → C.CC(=O)N1C(=O)CC1c1ccccc1: 411 ± 5, +56 ± 4
CC/C(=N/O)C(C)P → C.CC/C(=C/P)N=O: 340 ± 2, +141 ± 2
C=C(OCCC)C(C)NC → C.C=C(/C=N/C)OCCC: 472 ± 3, +68 ± 3
COC[C@H](C)[C@@H](C)/C(C)=N/N → C.COC[C@H](C)[C@@H](C)C#[N+][NH-]: 357 ± 3, +180 ± 3
CC(=O)NC(c1ccccc1)C1CCC1 → C.O=C=NC(c1ccccc1)C1CCC1: 359 ± 4, +62 ± 4